Easiest reactions found, calculated (electronic energies, gas phase; products apart; closed-shell steps only; from a machine-learned potential)

Start: C/C=C(/C)C(C)(S)Br
  Br.C/C=C(/C)C(C)=S   energy change +47 ± 3 kJ/mol; barrier 118 ± 2 kJ/mol
  Br.C=C/C(C)=C(\C)S   energy change +51 ± 3 kJ/mol; barrier 130 ± 3 kJ/mol
  Br.C=C/C(C)=C(/C)S   energy change +53 ± 3 kJ/mol; barrier 140 ± 3 kJ/mol
  CCC(C)(Br)C(C)=S   energy change -34 ± 2 kJ/mol; barrier 194 ± 2 kJ/mol
  C=C/C(C)=C(/C)Br.S   energy change +60 ± 2 kJ/mol; barrier 228 ± 2 kJ/mol
  C/C(Br)=C(\C)C(C)S   energy change -6 ± 2 kJ/mol; barrier 242 ± 9 kJ/mol
  C=C(Br)/C(C)=C\C.S   energy change +69 ± 2 kJ/mol; barrier 252 ± 9 kJ/mol

---

Start: C=C1NC=CC1CF
  C=c1cc[nH]c1=C.F   energy change +21 ± 2 kJ/mol; barrier 251 ± 2 kJ/mol
  CC1=NC=CC1CF   energy change -29 ± 2 kJ/mol; barrier 276 ± 2 kJ/mol
  FC[C@@]12C=CN[C@@H]1C2   energy change +46 ± 2 kJ/mol; barrier 281 ± 2 kJ/mol
  C=C1[NH2+]C=C[C-]1CF   energy change +185 ± 2 kJ/mol; barrier 304 ± 3 kJ/mol
  [CH-]=C1[NH2+]C=CC1CF   energy change +300 ± 2 kJ/mol; barrier 344 ± 2 kJ/mol

---

Start: CC1C(=O)ON1SN
  C/C=N/SN.O=C=O   energy change -201 ± 2 kJ/mol; barrier 53 ± 2 kJ/mol
  CC(N=O)C(=O)SN   energy change +37 ± 2 kJ/mol; barrier 216 ± 2 kJ/mol
  CC=C=O.NSN=O   energy change +135 ± 2 kJ/mol; barrier 243 ± 2 kJ/mol
  C[C@@H]1N2O[C@@]1(O)NS2   energy change +114 ± 2 kJ/mol; barrier 296 ± 3 kJ/mol

---

Start: C=C(O)C(Cl)OC(C)C
  C/C(O)=C/Cl.CC(C)=O   energy change -2 ± 3 kJ/mol; barrier 238 ± 3 kJ/mol
  C/C(O)=C\Cl.CC(C)=O   energy change +17 ± 3 kJ/mol; barrier 239 ± 3 kJ/mol
  CC(=O)C(Cl)OC(C)C   energy change -33 ± 3 kJ/mol; barrier 272 ± 3 kJ/mol
  C=C(O)C(O)Cl.C=CC   energy change +83 ± 3 kJ/mol; barrier 292 ± 3 kJ/mol
  C#CC(Cl)OC(C)C.O   energy change +148 ± 3 kJ/mol; barrier 351 ± 3 kJ/mol

---

Start: C[C@@H]1C[C@]1(C)C#CF
  C=CCC(C)=C=CF   energy change -76 ± 2 kJ/mol; barrier 138 ± 2 kJ/mol

---

Start: CC1(C(=O)C(=O)F)CC1
  CC1(C(=O)F)CC1.[C-]#[O+]   energy change -23 ± 3 kJ/mol; barrier 176 ± 3 kJ/mol
  CC1=C(C(=O)F)OCC1   energy change -42 ± 3 kJ/mol; barrier 209 ± 3 kJ/mol
  C/C=C(\C)C(=O)C(=O)F   energy change -36 ± 3 kJ/mol; barrier 246 ± 9 kJ/mol
  C=C/C(C)=C(\O)C(=O)F   energy change -24 ± 3 kJ/mol; barrier 265 ± 3 kJ/mol
  C=C1CC1.O=C=C(O)F   energy change +344 ± 3 kJ/mol; barrier 376 ± 3 kJ/mol
  C[C@@]1(C(=O)C=O)C[C@@H]1F   energy change +83 ± 3 kJ/mol; barrier 440 ± 3 kJ/mol

---

Start: NCCC(N)N(N)CO
  C=O.NCCC(N)NN   energy change +76 ± 3 kJ/mol; barrier 168 ± 3 kJ/mol
  N.NC/C=C/N(N)CO   energy change +65 ± 3 kJ/mol; barrier 325 ± 3 kJ/mol

---

Start: C[C@@H](SC(=S)Cl)[C@](C)(N)O
  C[C@H]1S[C@](S)(Cl)O[C@@]1(C)N   energy change -9 ± 3 kJ/mol; barrier 156 ± 3 kJ/mol
  CC(=O)C(C)SC(=S)Cl.N   energy change +36 ± 3 kJ/mol; barrier 173 ± 3 kJ/mol
  C=CC(C)(N)O.S=C(S)Cl   energy change +121 ± 3 kJ/mol; barrier 205 ± 3 kJ/mol
  CC(N)=O.CCSC(=S)Cl   energy change -8 ± 3 kJ/mol; barrier 260 ± 3 kJ/mol

---

Start: C=C=N/C=C(\C)F
  C=C/N=C\C(=C)F   energy change -4 ± 2 kJ/mol; barrier 163 ± 2 kJ/mol
  C=[C-]/[NH+]=C/C(=C)F   energy change +179 ± 2 kJ/mol; barrier 247 ± 2 kJ/mol
  C=C=CN=C=C.F   energy change +129 ± 2 kJ/mol; barrier 329 ± 2 kJ/mol
  C=C=NC#CC.F   energy change +136 ± 2 kJ/mol; barrier 345 ± 2 kJ/mol
  C#C/N=C/C(C)F   energy change +57 ± 2 kJ/mol; barrier 371 ± 2 kJ/mol

---

Start: O=C1CCC2(CO1)NS2
  O=C1CC/C(=[NH+]\[S-])CO1   energy change -17 ± 3 kJ/mol; barrier 116 ± 3 kJ/mol
  O=C1CC/C(=[NH+]/[S-])CO1   energy change -15 ± 3 kJ/mol; barrier 128 ± 3 kJ/mol
  O=C1CC/C(=N/S)CO1   energy change -35 ± 3 kJ/mol; barrier 247 ± 9 kJ/mol
  OC1=CCC2(CO1)NS2   energy change +67 ± 3 kJ/mol; barrier 285 ± 3 kJ/mol
  O=CCCC1(C=O)NS1   energy change +62 ± 3 kJ/mol; barrier 302 ± 3 kJ/mol

---

Start: CCC/C(CCl)=N/OCl
  CCC/C(=C/Cl)N=O.Cl   energy change -43 ± 9 kJ/mol; barrier 131 ± 9 kJ/mol
  C=C.C=C(CCl)NOCl   energy change +128 ± 3 kJ/mol; barrier 261 ± 3 kJ/mol
  CC/C=C(\CCl)NOCl   energy change +13 ± 3 kJ/mol; barrier 271 ± 3 kJ/mol

---

Start: C=C(O)N(C)C(S)CC
  CCC([S-])/[N+](C)=C(\C)O   energy change +47 ± 3 kJ/mol; barrier 99 ± 3 kJ/mol
  C/N=C(\C)O.CCC=S   energy change +28 ± 3 kJ/mol; barrier 121 ± 3 kJ/mol
  C=C(O)[NH+](C)C([S-])CC   energy change +76 ± 3 kJ/mol; barrier 136 ± 3 kJ/mol
  C=C([O-])[NH+](C)C(S)CC   energy change +72 ± 3 kJ/mol; barrier 152 ± 3 kJ/mol
  CCC(S)N(C)C(C)=O   energy change -101 ± 3 kJ/mol; barrier 177 ± 3 kJ/mol
  C=C(O)N(C)/C=C/C.S   energy change +76 ± 3 kJ/mol; barrier 202 ± 3 kJ/mol
  C/C=C\S.C/N=C(/C)O   energy change +36 ± 3 kJ/mol; barrier 230 ± 3 kJ/mol